Reactions found by calculation (gas phase, electronic energies; products apart; ±0.016 eV)

CC(C)(C)C([O:3][CH2:2][CH3:1])=[O:4] → CC(C)(C)C(=[O:3])[OH:4].[CH2:1]=[CH2:2] (loss of ethylene): broken C1–H5, C2–O3; formed O4–H5; Ea = 2.31 eV; ΔE 0.79 eV

CC(C)(C)[C:3]([O:2][CH2:1]C)=[O:4] → CC(C)(C)[C:3][OH:4].C[CH:1]=[O:2] (loss of acetaldehyde): broken C1–H5, O2–C3; formed O4–H5; Ea = 4.54 eV; ΔE 3.54 eV

C[C:3](C)(C)[C:2](=O)OC[CH3:1] → C[CH:3](C)C.O=[C:2]1OC[CH2:1]1 (fragmentation): broken C1–H4, C2–C3; formed C1–C2, C3–H4; Ea = 4.97 eV; ΔE 1.14 eV